Computed reactions and barriers (gas phase, electronic energies)

C[C@]1(/[N:1]=C/[SH:2])C[C@@H]1Br → C[C@]1([NH:1]C=[S:2])C[C@@H]1Br ([1,3] hydrogen shift): broken S2–H3; formed N1–H3; activation energy 117 ± 2 kJ/mol, ΔE -44 ± 2 kJ/mol

C[C@:1]1(/N=C/S)[CH2:2][C@@H:3]1[Br:4] → C[C:1](/N=C/S)([CH:3]=[CH2:2])[Br:4] (rearrangement): broken C1–C2, C3–Br4; formed C1–Br4; activation energy 153 ± 2 kJ/mol, ΔE -42 ± 2 kJ/mol

C[C@@:1]1(/N=[CH:2]/S)[C@@H](Br)[CH2:3]1 → C[C:1]1=N[C@@H:2](S)[CH2:3][C@@H]1Br ([1,3] shift of a group): broken C1–C3; formed C2–C3; activation energy 177 ± 2 kJ/mol, ΔE -126 ± 2 kJ/mol

C[C@:1]1(/N=[CH:2]/S)[CH2:3][C@@H:4]1Br → C/[C:1](=N/[CH2:2]S)[C:4](Br)=[CH2:3] (rearrangement): broken C1–C3, C4–H5; formed C2–H5; activation energy 210 ± 9 kJ/mol, ΔE -21 ± 2 kJ/mol

---

C=C(C)/[CH:1]=[C:2](\F)C[BH:3]CC → C=C(C)[C@H:1]1[C@H:2](F)C[B:3]1CC (rearrangement): broken B3–H4; formed C1–B3, C2–H4; activation energy 153 ± 3 kJ/mol, ΔE -9 ± 3 kJ/mol

C=C(C)/[CH:1]=[C:2](\F)CBC[CH3:3] → C=C(C)[CH2:1][C:2]1(F)CBC[CH2:3]1 (rearrangement): broken C3–H4; formed C1–H4, C2–C3; activation energy 374 ± 3 kJ/mol, ΔE -69 ± 3 kJ/mol